Calculated relative energies of isomers, kcal/mol (gas phase, electronic energies; best shapes found; from a machine-learned potential, ±0.6 kcal/mol)

isomer,energy
CC1=C[C@H](C)[C@@H](C)CC1,0
CCC1(C)C=C(C)CC1,4
C[C@H]1CC[C@]2(C)CC[C@H]12,10

isomer,energy
CC(C=N)C[SiH3],0
CCC([SiH3])C=N,1
C[C@H]1[C@H](N)[C@H]1[SiH3],10

isomer,energy
CC1(C)OCOC(=O)C1CS,0
C=C(C)C(CS)C(=O)OCO,7
CC(C)(OC=O)C(C=O)CS,9
C=C(C)OCO/C(O)=C/CS,41

isomer,energy
O=CN1C=CC=CC1,0
O=CC1C=CC=NC1,15
O=CN1[C@H]2C=CC[C@H]21,22
C=C/C=C\C=N\C=O,23
O=C[N+]1=CCC=C[CH-]1,33
O[CH-][n+]1ccccc1,34